Addition: 6 computed examples (gas phase, electronic energies; relative to separate molecules; closed-shell steps only)

(barrier, reaction energy; kcal/mol)
COC=C=NN.ClCC1=NOC1>>COC(/C=N\N)N1OC/C1=C\Cl  35.2 ± 0.9  -26.1 ± 0.8
C/C(=C\F)N=N.CC(O)C(Cl)Cl>>C/C(CF)=N/NCC(O)C(Cl)Cl  59.9 ± 0.8  -24.4 ± 0.8
C#CC=N.OC/C=C1\BN1>>N=C/C=C/C(CO)C1=NB1  28.4 ± 0.7  -51.2 ± 0.7
C1=C[C@H]2N[C@H]2S1.N#CC(N)C#N>>N#C[C@@H](N)C(=N)[C@@H]1C=C2N[C@H]2S1  71.2 ± 0.8  28.8 ± 0.8
C=CN(C)PF.C=CNCS>>C=CN(C)P(F)CCNCS  40.3 ± 0.8  -24.3 ± 0.8
C/C(=C\F)N=N.CC(O)C(Cl)Cl>>C/C(=C\F)[N-][NH2+]C(Cl)(Cl)C(C)O  43.3 ± 2.2  20.6 ± 0.8